[1,5] hydrogen shift: 13 computed examples (gas phase, electronic energies; closed-shell steps only)

barrier, reaction energy in kcal/mol
CCC1=CC(Cl)=CC1 | C/C=C1\C=C(Cl)CC1 | 75.5 ± 0.6 | -0.2 ± 0.6
CSC1C=C(C#N)C1 | CSC1=CC(=C=N)C1 | 94.8 ± 0.6 | +23.8 ± 0.6
NC(=O)C1=CC(CF)C1 | N/C(O)=C1\C=C(CF)C1 | 76.3 ± 0.6 | +24.3 ± 0.6
COC(=O)C1C=C(C#N)C1 | COC(=O)C1=CC(=C=N)C1 | 95.7 ± 0.8 | +25.0 ± 0.7
ClC1=C=CSN=C1 | ClC1=CNSC#C1 | 80.2 ± 0.5 | +33.4 ± 0.5
C=C1NNC=C1C | Cc1cn[nH]c1C | 82.5 ± 0.5 | -31.6 ± 0.5
C/C=C\C=C\OC | C=C/C=C\COC | 40.3 ± 0.3 | +5.2 ± 0.3
C=C=C(C)/C=C1/CC1C | C=C/C(C)=C\C1=C(C)C1 | 42.9 ± 0.5 | -4.5 ± 0.4
C=C(Cl)C#CC1=C(C)CO1 | C=C(Cl)C=C=C1OCC1=C | 50.1 ± 0.7 | -1.1 ± 0.7
OC=C=NC1=COC1 | OC#CN=C1COC1 | 85.4 ± 0.6 | +6.6 ± 0.6
C=CC1=CC(F)C1 | C/C=C1/C=C(F)C1 | 81.3 ± 0.5 | +1.9 ± 0.5
CC1=NCN=C1/C=C\P | CC1=NCN/C1=C\C=P | 18.4 ± 0.6 | -1.5 ± 0.7
SC1C=C(c2ccco2)C1 | SC1=C/C(=C2\CC=CO2)C1 | 84.8 ± 0.7 | +17.5 ± 0.7